Computed reactant, transition state and product (gas phase, no zero-point energy; ±0.7 kcal/mol)

C[C@@H](O)N(O)C(=O)[C@H]1CO1 → CC=O.O/N=C(/O)C1CO1 (loss of acetaldehyde)

Start (Å)
C 2.175 1.005 -0.561
C 1.305 0.030 -1.330
O 1.773 -1.280 -1.295
N -0.095 0.074 -0.851
O -0.789 1.198 -1.327
C -0.393 -0.336 0.419
O 0.388 -1.031 1.051
C -1.747 0.015 0.960
C -2.364 -0.958 1.869
O -1.764 0.229 2.366
H 1.759 2.009 -0.620
H 3.174 1.008 -0.991
H 2.240 0.704 0.483
H 1.249 0.314 -2.379
H 1.712 -1.558 -0.372
H -1.271 0.870 -2.093
H -2.367 0.687 0.386
H -1.813 -1.863 2.087
H -3.442 -0.994 1.937

Saddle point (Å), 25.5 kcal/mol above the start
C 2.293 1.125 -0.961
C 1.528 -0.111 -1.373
O 1.863 -1.244 -0.905
N -0.090 0.258 -0.657
O -0.918 1.280 -1.127
C -0.463 -0.319 0.440
O 0.304 -1.216 0.991
C -1.748 -0.020 1.122
C -2.405 -1.104 1.862
O -1.696 -0.077 2.542
H 1.773 2.038 -1.248
H 3.258 1.093 -1.464
H 2.462 1.113 0.114
H 1.196 -0.074 -2.424
H 1.097 -1.363 0.336
H -0.981 1.104 -2.072
H -2.332 0.786 0.706
H -1.926 -2.074 1.886
H -3.481 -1.073 1.970

Product (Å), 10.2 kcal/mol from the start
C 2.546 0.711 -1.229
C 2.429 -0.655 -1.815
O 1.786 -1.563 -1.333
N -0.781 0.476 -0.773
O -1.780 1.472 -0.924
C -0.872 -0.094 0.370
O -0.014 -1.066 0.693
C -1.878 0.211 1.414
C -2.308 -0.847 2.333
O -1.406 0.167 2.761
H 2.114 1.427 -1.929
H 3.602 0.961 -1.120
H 2.033 0.780 -0.276
H 2.977 -0.830 -2.754
H 0.601 -1.228 -0.051
H -1.597 1.795 -1.807
H -2.546 1.026 1.187
H -1.869 -1.830 2.233
H -3.302 -0.788 2.757

Changing bonds at start, saddle and product (Å; atoms numbered as listed): C2–N4 1.48, 1.81, 3.56; O3–H15 0.97, 1.46, 1.78; O7–H15 2.01, 1.04, 0.98


C=C(N)C(C)/C(C)=N/S → C=C(N)C(C)/C(C)=[NH+]/[S-] ([1,2] hydrogen shift)

Start (Å)
C 0.557 -0.128 1.941
C 0.920 -0.734 0.804
N 1.966 -1.660 0.729
C 0.153 -0.586 -0.492
C -0.796 -1.763 -0.696
C -0.525 0.760 -0.561
C 0.345 1.980 -0.630
N -1.805 0.791 -0.569
S -2.533 2.329 -0.646
H -0.319 0.501 1.971
H 1.105 -0.282 2.859
H 2.581 -1.655 1.526
H 2.483 -1.633 -0.135
H 0.893 -0.592 -1.304
H -1.561 -1.762 0.077
H -0.241 -2.696 -0.641
H -1.291 -1.694 -1.663
H 0.087 2.675 0.170
H 0.179 2.498 -1.578
H 1.398 1.727 -0.540
H -3.780 1.853 -0.598

Saddle point (Å), 47.2 kcal/mol above the start
C 0.542 -0.139 1.940
C 0.860 -0.759 0.798
N 1.834 -1.759 0.708
C 0.098 -0.550 -0.493
C -0.941 -1.650 -0.693
C -0.475 0.841 -0.552
C 0.431 2.021 -0.642
N -1.745 1.002 -0.526
S -2.570 2.573 -0.615
H -0.287 0.552 1.980
H 1.081 -0.337 2.856
H 2.433 -1.825 1.517
H 2.370 -1.741 -0.144
H 0.829 -0.607 -1.311
H -1.697 -1.596 0.087
H -0.457 -2.623 -0.640
H -1.432 -1.548 -1.658
H 0.170 2.750 0.127
H 0.292 2.515 -1.606
H 1.470 1.728 -0.523
H -2.987 1.082 -0.589

Product (Å), 3.4 kcal/mol from the start
C 0.486 -0.111 1.939
C 0.788 -0.747 0.802
N 1.709 -1.796 0.718
C 0.043 -0.505 -0.495
C -1.034 -1.571 -0.687
C -0.449 0.911 -0.574
C 0.504 2.042 -0.650
N -1.722 1.173 -0.582
S -2.487 2.681 -0.661
H -0.303 0.625 1.969
H 1.006 -0.334 2.860
H 2.279 -1.907 1.540
H 2.276 -1.781 -0.116
H 0.772 -0.611 -1.310
H -1.772 -1.527 0.115
H -0.575 -2.556 -0.645
H -1.538 -1.465 -1.648
H 0.309 2.750 0.157
H 0.339 2.595 -1.579
H 1.530 1.688 -0.594
H -2.344 0.375 -0.537

Bond lengths, start to saddle to product (Å; atoms in order): S9–H21 1.34, 1.55, 2.31; N8–H21 2.24, 1.25, 1.01